[1,3] hydrogen shift: 25 computed examples (electronic energies, gas phase; closed-shell steps only; ±0.02 eV)

barrier in eV
ON1CCC(S)=C1Cl | [O-]N1CCC(=[SH+])C1Cl | 3.16
N[C@]12[NH2+][BH2-][C@]13CSN3CO2 | [NH3+][C@]12N[BH2-][C@]13CSN3CO2 | 2.94
N[C@H](S)[C@@H]1NOCO1 | [NH3+][C@H]([S-])[C@@H]1NOCO1 | 1.31
CCCNC(N)=C=S | CCC/N=C(\N)C=S | 1.41
CNC1=CCC1 | CN=C1CCC1 | 3.30
C=C(O)C(O)(O)C=C(C)C | CC(=O)C(O)(O)C=C(C)C | 2.63
C=C(C)C(=S)NC#CC | C=C(C)/C(S)=N\C#CC | 1.45
N=C([O-])CCCO | N/C([O-])=C/CCO | 2.47
CNC1=NC(C)NSC1 | C/N=C1\CSNC(C)N1 | 1.93
CC1=NCC=CC1C | C=C1NCC=CC1C | 2.83
CC(C)=C1NC=C1CN | CC(C)C1=NC=C1CN | 3.13
CO[SiH](C#N)NC1=NC1 | CO[SiH](C#N)/N=C1\CN1 | 3.16
SC1(Cl)CNCN=N1 | [S-]C1(Cl)CNCN=[NH+]1 | 1.05
CB(N)C[C@H](C=O)[C@H](O)F | CB(N)C/C(=C/O)C(O)F | 3.22
C=C1C=C[SiH2]N1 | [CH-]=C1C=C[SiH2][NH2+]1 | 3.69
C=CC(CCC)/N=C/Cl | C/C=C(CCC)/N=C/Cl | 3.52
C/C(=N/N)N(C)N | C=C(NN)N(C)N | 2.69
NOC1(Cl)CCNCC1=O | NOC1(Cl)CCNC=C1O | 3.17
NNCC1(N)CC1 | NNCC1([NH3+])[CH-]C1 | 3.33
O=C1OC(=S)C[C@H](S)[C@@H]1Br | O=C1OC(S)=C[C@H](S)[C@@H]1Br | 2.53
OC1=C2CC(F)(CO1)O2 | O=C1OC[C@]2(F)C[C@H]1O2 | 0.63
CC/C([SiH2]O)=C(/C)N | CCC([SiH2][O-])C(C)=[NH2+] | 2.07
CCCNC(N)=C=S | CCCNC(=N)C=S | 1.77
CC/C([SiH2]O)=C(/C)N | CCC([SiH2]O)C(C)=N | 2.77
CCC1=CCC1C(C)=S | CCC1=CC/C1=C(\C)S | 2.49